Calculated relative energies of isomers, kJ/mol (gas phase, electronic energies; best shapes found; ±3 kJ/mol)

CSC1(Br)CCSC1=N < CS[C@@H](C#N)[C@@H](Br)CS < CSC(Br)(C#N)CCS < CSC1(Br)[C]NSCC1
0, 42, 44, 211